Easiest reactions found, calculated (gas phase, no zero-point energy; products apart, ions in contact; closed-shell steps only; machine-learned potential)

Start: CC1CC=C(Br)CC1
  C=CCCC(Br)C=C   activation energy 323 ± 2 kJ/mol, reaction energy 102 ± 2 kJ/mol
  Br.CC1CC=C=CC1   activation energy 342 ± 3 kJ/mol, reaction energy 263 ± 3 kJ/mol
  C[C@@]12CC[C@]1(Br)CC2   activation energy 349 ± 9 kJ/mol, reaction energy 109 ± 2 kJ/mol
  C[C@H]1C[C@@H]2[C@H]1C[C@@H]2Br   activation energy 380 ± 9 kJ/mol, reaction energy 126 ± 2 kJ/mol
  C=C(C)CCC(=C)Br   activation energy 384 ± 2 kJ/mol, reaction energy 91 ± 2 kJ/mol


Start: C[C@H]1NCC[C@H](Cl)[C@H]1P
  C[C@H]1[NH2+]CC=C[C@H]1P.[Cl-]   activation energy 255 ± 3 kJ/mol, reaction energy 38 ± 3 kJ/mol
  C[C@H]1[NH2+]C[CH-][C@H](Cl)[C@H]1P   activation energy 321 ± 3 kJ/mol, reaction energy 296 ± 3 kJ/mol


Start: CO[C@]1([SiH3])C(=O)[C@@](C)(F)C1=S
  C=O.CC1(F)C(=O)C([SiH3])=C1S   activation energy 160 ± 3 kJ/mol, reaction energy -11 ± 3 kJ/mol
  COC(=[SiH2])C(=S)C(C)(F)C=O   activation energy 162 ± 3 kJ/mol, reaction energy 50 ± 3 kJ/mol
  C/[O+]=C1\[SiH2][C@@H]([S-])[C@](C)(F)C1=O   activation energy 201 ± 3 kJ/mol, reaction energy 24 ± 9 kJ/mol
  C=O.CC1(F)C(=S)C([SiH3])=C1O   activation energy 218 ± 3 kJ/mol, reaction energy 10 ± 3 kJ/mol
  CC(F)=C=O.COC([SiH3])=C=S   activation energy 238 ± 3 kJ/mol, reaction energy 159 ± 3 kJ/mol
  C=C1C(=O)C([SiH3])(OC)C1=S.F   activation energy 255 ± 3 kJ/mol, reaction energy 28 ± 3 kJ/mol